Calculated reaction energies (gas phase, electronic energies; relative to separate molecules; products apart, ions in contact; closed-shell steps only; from a machine-learned potential)

reaction, reaction energy (kcal/mol)
CCC(/C=C/S)N=N -> CC/C=C/CS.N#N | -52.5 ± 0.6
CCC(/C=C/S)N=N -> CCC(CC=S)N=N | 0.0 ± 0.6
CCC(/C=C/S)N=N -> C=C.N/N=C/C=C/S | 18.6 ± 0.6
CCC(/C=C/S)N=N -> CCC(/C=C/S)=N\N | -7.7 ± 0.6
O[C@]12CC[C@H]1[SiH2]2 -> [OH+]=C1CCC1[SiH2-] | 15.2 ± 0.4
O[C@]12CC[C@H]1[SiH2]2 -> O[SiH2]C1=CCC1 | -51.7 ± 0.4
O[C@]12CC[C@H]1[SiH2]2 -> O=C1CCC[SiH2]1 | -46.1 ± 0.4
O[C@]12CC[C@H]1[SiH2]2 -> OC1=C[SiH2]CC1 | -51.4 ± 0.4
O[C@]12CC[C@H]1[SiH2]2 -> CCC1[SiH2]C1=O | -6.5 ± 0.4
COC1ONCC(=S)O1 -> C=N.COC=O.O=C=S | -40.8 ± 0.7
COC1ONCC(=S)O1 -> CO[C@H]1ON2C[C@]2(S)O1 | 20.6 ± 0.6
COC1ONCC(=S)O1 -> COC(=O)ONCC=S | -9.7 ± 0.7
COC1ONCC(=S)O1 -> COC(O)OC(=S)C=N | -30.5 ± 0.6
COC1ONCC(=S)O1 -> COC(=O)OC(=S)CN | -48.2 ± 0.6
CCSC(F)SC#CC(C)=O -> CCSC(F)C(=C=S)C(C)=O | -23.0 ± 0.8
CCSC(F)SC#CC(C)=O -> CC(=O)[C@H]1[C]S[C@@H](F)SCC1 | 12.9 ± 0.8
CCSC(F)SC#CC(C)=O -> CCSC1(F)SC1=C=C(C)O | 10.7 ± 0.8
CCSC(F)SC#CC(C)=O -> C=C(O)C#CSC(F)SCC | 10.2 ± 0.8
CCSC(F)SC#CC(C)=O -> CC#CC(=O)SC(F)SCC | -6.8 ± 0.8
CCSC(F)SC#CC(C)=O -> CC(=O)C#CSC=S.CCF | 15.2 ± 0.8
COC1C=C([O-])OC1=O -> CO.O=C1C=C=C([O-])O1 | 17.0 ± 0.4
COC1C=C([O-])OC1=O -> O=C1OC([O-])=CC1CO | -11.3 ± 0.4
CNNC1=CS1.O=C(S)OCBr -> CN/[NH+]=C1/CS1.O=C([S-])OCBr | -6.1 ± 0.8